Isomers, calculated energies in kJ/mol (gas phase, no zero-point energy; best shapes found; from a machine-learned potential)

| isomer | energy |
|---|---|
| BN(C)C1O/C1=C/C=N | 0 |
| BN(C)C(O)C#CC=N | 9 ± 3 |
| BN(C)C1OC1=C=CN | 80 ± 3 |

| isomer | energy |
|---|---|
| COCC(C)([O-])OC | 0 |
| COC(C)(C[O-])OC | 40 ± 1 |
| CO[CH-]C(C)(O)OC | 136 ± 2 |
| [CH2-]C(O)(COC)OC | 145 ± 1 |

| isomer | energy |
|---|---|
| CN/C=[N+](/C)[C-](C)C#N | 0 |
| CN/C=[N+](\C)[C-](C)C#N | 14 ± 3 |
| C/N=C(\C)[C]/N=C\NC | 92 ± 3 |
| CNC1N=C=C(C)N1C | 113 ± 3 |

| isomer | energy |
|---|---|
| CCCC([O-])(Cc1cccs1)OC | 0 |
| CCCC(O)([CH-]c1cccs1)OC | 72 ± 4 |
| CCCC(O)(Cc1[c-]ccs1)OC | 90 ± 4 |
| [CH2-]C(Cc1cccs1)(OC)OCC | 211 ± 4 |
| [CH-]=C1CC(CCC)(OC)OC=CS1 | 304 ± 4 |

| isomer | energy |
|---|---|
| CC1=NC1C(=O)O | 0 |
| C[C@H]1[C@H]2C(=O)ON12 | 171 ± 2 |
| CC(C=C=O)N=O | 198 ± 2 |
| CC1C2=C(O)ON21 | 414 ± 2 |

| isomer | energy |
|---|---|
| [SiH3][C@H]1CCN[C@@]2([BH2-][NH2+]2)O1 | 0 |
| OC1(NC/C=C/[SiH3])[BH2-][NH2+]1 | 20 ± 3 |
| OC([SiH3])CC/[NH+]=C1\[BH2-]N1 | 43 ± 3 |
| [SiH3][C@H]1CC[NH2+][C@@]2([BH2-]N2)O1 | 100 ± 3 |
| [SiH2-][C@H]1CCN[C@@]2([BH2-][NH2+]2)[OH+]1 | 277 ± 3 |